Isomers by computed energy, kcal/mol (gas phase, electronic energies; best shapes found; from a machine-learned potential, ±0.8 kcal/mol)

| isomer | energy |
|---|---|
| C=C(CCC)SCC#N | 0.0 |
| C=C1NC/C(=C\CC)S1 | 2.9 |
| C=C=NCC(=S)CCC | 24.0 |
| C=C=NC/C(S)=C\CC | 26.8 |

| isomer | energy |
|---|---|
| O=C=C1C=N/C(=N/O)C(=O)C1 | 0.0 |
| CC(=C=O)C1=N/C(=N/O)C1=O | 20.8 |
| C=C1C(=O)N2/C(=N/O)C(=O)C12 | 28.9 |
| C=C1C(=O)N2C(N=O)=C(O)C12 | 53.8 |
| O=C=C1CN(O)C2=NC1C2=O | 73.1 |